Calculated reaction energies (gas phase, no zero-point energy; products apart; closed-shell steps only; ±0.6 kcal/mol)

reaction, reaction energy (kcal/mol)
CC1=C(C=O)CCC1N -> C=C1/C(=C\O)CCC1N | 12
CC1=C(C=O)CCC1N -> C[C@@]12N[C@@H]1CC[C@H]2C=O | 14
CC1=C(C=O)CCC1N -> CC/C(C=O)=C(/C)C=N | 13
CC1=C(C=O)CCC1N -> C/C=C(\C=O)CCC=N | 16
CC1CCCCB1O -> CC1(BO)CCCC1 | 14
CC1CCCCB1O -> C=CCC(C)B(C)O | 18
O=CC1(C#CCl)CCCC1 -> ClC1=C=C2CCCCC2O1 | 16
O=CC1(C#CCl)CCCC1 -> C=O.ClC#CC1=CCCC1 | 25
O=CC1(C#CCl)CCCC1 -> O[C@@H]1[C@H]2CC[C@]1(C#CCl)C2 | 16